Addition, calculated (electronic energies, gas phase; relative to the pair in contact; closed-shell steps only; machine-learned potential)

reaction energy in kJ/mol
N#CCC=O.[C-]#N>>N#CCC([O-])C#N  -21 ± 2
CSC=O.[F-]>>CSC([O-])F  -12 ± 2
[OH-].c1coc(C2CC2)c1>>OC1C=C(C2CC2)O[CH-]1  +125 ± 2
O=CC=O.[BH4-]>>[BH3-]OCC=O  -146 ± 1
C#CCC=O.CC#[O+]>>C/C=[O+]/C=C=CC=O  +61 ± 1
CC#[O+].O=CC=O>>CC(=[OH+])[O+]=C=C[O-]  +233 ± 1
O=Cc1ccccc1.[F-]>>[O-]C(F)c1ccccc1  +6 ± 3
COC(=O)c1ccco1.[CH2-]C#N>>COC(=O)C1=CC(CC#N)[CH-]O1  +96 ± 4
CP(C)C=O.[C-]#N>>CP(C)[CH-]OC#N  +129 ± 2
C=C(C)C=O.CC(=O)[O-]>>C=C([O-])OC(O)C(=C)C  +71 ± 2
CC#CC=O.CC(=O)[O-]>>CC(=O)OC(C)=C=C[O-]  +33 ± 2
CCc1ccco1.C[O-]>>CC[C-]1C=CC(OC)O1  +53 ± 9
O=Cc1ccccc1.[F-]>>[O-]C=C1C=CC(F)C=C1  +40 ± 3
C=O.[N-]=[N+]=[N-]>>N=N/N=C/[O-]  -54 ± 2
C=[O+]C.O=CC=O>>C=[O+]COCC=O  -5 ± 1